Calculated reactions (gas phase, electronic energies; ±3 kJ/mol)

Reactions of CCC(C)N([SiH3])C(C)=O
  CCC(C)/N=C(\C)O[SiH3]   barrier 50 kJ/mol
  C/C(O)=N/[SiH3].C=CCC   barrier 281 kJ/mol
  C=C(O)N([SiH3])C(C)CC   barrier 283 kJ/mol
  C=CCC.CC(=O)N[SiH3]   barrier 346 kJ/mol
  C[C@H]1CC[C@](C)(O)N1[SiH3]   barrier 369 kJ/mol
  C[C]O[SiH2]NC(C)CC   barrier 471 kJ/mol
  CCC(CC(C)=O)N[SiH3]   barrier 525 kJ/mol